Calculated reactions, lowest barriers found (gas phase, no zero-point energy; products apart; closed-shell steps only; from a machine-learned potential, ±0.03 eV)

Start: CP(C)c1cc(CO)[nH]n1
→ CP(C)c1cc(CO)n[nH]1: Ea = 2.19 eV   energy change -0.07 eV
→ CP(C)[n+]1[c-]cc(CO)[nH]1: Ea = 2.78 eV   energy change +1.86 eV
→ C=O.CP(C)c1cc[nH]n1: Ea = 3.83 eV   energy change +0.90 eV


Start: NSC1(C=O)CCC(=O)CN1
→ NS[C@]1(C=O)CC[C@@]2(O)CN21: Ea = 3.09 eV   energy change +0.89 eV
→ O=C1CC[C@]2(NC1)SN[C@@H]2O: Ea = 3.32 eV   energy change +0.33 eV